Calculated reactions (gas phase, no zero-point energy; reactants and products apart; closed-shell steps only)

reactant: N[C@@H]1C[C@H:1]([OH:2])[O:3][C@@]2(P)[C@@H]1P2Br
product: N[C@H](C[CH:1]=[O:2])[C@H]1P(Br)[C@@]1(P)[OH:3]
bonds: broken C1–O3, O2–H4; formed O3–H4
barrier: 47.0 ± 0.8 kcal/mol
reaction energy: 6.1 ± 0.8 kcal/mol

reactant: N[C@@H]1C[C@H](O)O[C@@:1]2(P)[C@@H:2]1[P:3]2Br
product: N[C@@H]1C[C@H](O)O[C:1](P)=[C:2]1[PH:3]Br
bonds: broken C1–P3, C2–H4; formed P3–H4
barrier: 50.1 ± 0.8 kcal/mol
reaction energy: -3.4 ± 0.8 kcal/mol

reactant: N[C@@H]1C[C@H](O)[O:1][C@@:2]2([PH2:3])[C@@H]1P2Br
product: N[C@H](CC(O)[OH:1])[C@H]1P(Br)[C:2]1=[PH:3]
bonds: broken O1–C2, P3–H4; formed O1–H4
barrier: 53.2 ± 0.8 kcal/mol
reaction energy: 9.3 ± 0.8 kcal/mol

reactant: O[C@H]1C[C@@H:2]([NH2:1])[C@@H:3]2[C@](P)(O1)[P:4]2Br
product: O[C@H]1C[CH:2]=[CH:3][C@@](P)([P:4](Br)[NH2:1])O1
bonds: broken N1–C2, C3–P4; formed N1–P4
barrier: 54.0 ± 2.1 kcal/mol
reaction energy: -17.7 ± 0.8 kcal/mol

reactant: CCC/[C:2](=C/[CH3:1])C[N:3]=[S:4]
product: CCC[C:2]1(C=[CH2:1])C[N:3]1[SH:4]
bonds: broken C1–H5; formed C2–N3, S4–H5
barrier: 25.1 ± 2.1 kcal/mol
reaction energy: 2.9 ± 2.1 kcal/mol

reactant: C/C=C(/CCC)[CH2:1][N:2]=S
product: C/C=C(CCC)\[CH:1]=[NH+:2]/[S-]
bonds: broken C1–H3; formed N2–H3
barrier: 42.5 ± 2.1 kcal/mol
reaction energy: -14.7 ± 2.1 kcal/mol

reactant: C/C=C(/CCC)[CH2:1]N=[S:2]
product: C/C=C(CCC)\[CH:1]=N\[SH:2]
bonds: broken C1–H3; formed S2–H3
barrier: 47.3 ± 2.1 kcal/mol
reaction energy: -21.9 ± 2.1 kcal/mol

reactant: C=N[CH2:1]/[CH:2]=[N:3]\[OH:4].ON1CCC1[NH2:5]
product: C=N[CH2:1][NH:5]C1CCN1O.[CH:2]#[N:3].[OH2:4]
bonds: broken C1–C2, N3–O4, N5–H6; formed C1–N5, O4–H6
barrier: 103.6 ± 0.9 kcal/mol
reaction energy: -19.7 ± 0.9 kcal/mol

reactant: CP[C:4]#C[O:3][CH2:2]C#[CH:1]
product: CP[C:4](=C=[O:3])[CH:1]=C=[CH2:2]
bonds: broken C2–O3; formed C1–C4
barrier: 18.2 ± 0.6 kcal/mol
reaction energy: -46.0 ± 0.6 kcal/mol

reactant: C#CCO[C:1]#C[PH:2]C
product: C#CCO[CH:1]=C=[P:2]C
bonds: broken P2–H3; formed C1–H3
barrier: 60.8 ± 0.6 kcal/mol
reaction energy: -10.2 ± 0.6 kcal/mol

reactant: NB1C(C[NH2:1])N[CH:2]=[CH:3]1
product: NB1[C@@H]2C[NH:1][C@@H:2](N2)[CH2:3]1
bonds: broken N1–H4; formed N1–C2, C3–H4
barrier: 64.1 ± 0.6 kcal/mol
reaction energy: 5.1 ± 0.6 kcal/mol

reactant: NB1C=CN[CH:3]1[CH2:2][NH2:1]
product: NB1C=CN[C:3]1=[CH2:2].[NH3:1]
bonds: broken N1–C2, C3–H4; formed N1–H4
barrier: 64.4 ± 0.6 kcal/mol
reaction energy: 10.3 ± 0.6 kcal/mol

reactant: NB1[CH:2]([CH2:1]N)[NH:3]C=[CH:4]1
product: NB(/[CH:2]=[CH:1]/N)[CH2:4]C=[NH:3]
bonds: broken C1–H5, C2–N3; formed C4–H5
barrier: 78.2 ± 0.6 kcal/mol
reaction energy: 5.4 ± 0.6 kcal/mol

reactant: NC[CH:1]1NC=C[B:2]1[NH2:3]
product: NC[CH2:1]N/C=C\[B:2]=[NH:3]
bonds: broken C1–B2, N3–H4; formed C1–H4
barrier: 83.8 ± 0.6 kcal/mol
reaction energy: 27.9 ± 0.6 kcal/mol

reactant: NB1C=CN[CH:3]1[CH2:2][NH2:1]
product: NB1C=CN[CH2:3]1.[NH:1]=[CH2:2]
bonds: broken N1–H4, C2–C3; formed C3–H4
barrier: 96.7 ± 0.6 kcal/mol
reaction energy: 24.4 ± 0.6 kcal/mol

reactant: C[C:1](=[NH:2])[P:3]1CC1=[NH:4]
product: C1C([NH2:4])=[P:3]1.C[C:1]#[N:2]
bonds: broken C1–P3, N2–H5; formed N4–H5
barrier: 32.1 ± 0.5 kcal/mol
reaction energy: -0.4 ± 0.5 kcal/mol

reactant: CC(=[NH:1])[P:2]1C[C:3]1=[NH:4]
product: C/C([NH2:1])=[P:2]/C[C:3]#[N:4]
bonds: broken P2–C3, N4–H5; formed N1–H5
barrier: 39.0 ± 0.6 kcal/mol
reaction energy: -33.4 ± 0.5 kcal/mol

reactant: CC(=N)[P:1]1[CH2:2][C:3]1=N
product: CC(=N)[PH:1][CH:2]=[C:3]=N
bonds: broken P1–C3, C2–H4; formed P1–H4
barrier: 47.3 ± 0.5 kcal/mol
reaction energy: -5.7 ± 0.5 kcal/mol

reactant: CC(=N)[P:1]1C[C:2]1=[NH:3]
product: CC(=N)[PH:1]C[C:2]#[N:3]
bonds: broken P1–C2, N3–H4; formed P1–H4
barrier: 50.4 ± 0.5 kcal/mol
reaction energy: -28.6 ± 0.5 kcal/mol

reactant: N=[C:2]([CH3:1])[P:3]1CC1=[NH:4]
product: C1C([NH2:4])=[P:3]1.N=[C:2]=[CH2:1]
bonds: broken C1–H5, C2–P3; formed N4–H5
barrier: 64.9 ± 0.5 kcal/mol
reaction energy: 27.5 ± 0.5 kcal/mol

reactant: CSN(C)[C:2](C)([NH:1]C)[O:3]C
product: CSN(C)/[C:2](C)=[N:1]/C.C[OH:3]
bonds: broken N1–H4, C2–O3; formed O3–H4
barrier: 45.0 ± 0.7 kcal/mol
reaction energy: 8.2 ± 0.7 kcal/mol

reactant: CN[C:1](N(C)SC)([CH3:2])[O:3]C
product: CN[C:1](N(C)SC)=[CH2:2].C[OH:3]
bonds: broken C1–O3, C2–H4; formed O3–H4
barrier: 48.5 ± 0.7 kcal/mol
reaction energy: 15.9 ± 0.7 kcal/mol

reactant: CO[C:2](C)([NH:1]C)[N:3](C)SC
product: CO/[C:2](C)=[N:1]/C.CS[NH:3]C
bonds: broken N1–H4, C2–N3; formed N3–H4
barrier: 53.3 ± 0.7 kcal/mol
reaction energy: 8.4 ± 0.7 kcal/mol

reactant: CSN(C)[C:2](C)([NH:1]C)[O:3][CH3:4]
product: CSN(C)[C:2](C)=[O:3].C[NH:1][CH3:4]
bonds: broken N1–C2, O3–C4; formed N1–C4
barrier: 70.6 ± 0.7 kcal/mol
reaction energy: -7.6 ± 0.7 kcal/mol

reactant: CN[C:1](C)([O:2][CH3:3])[N:4](C)SC
product: CN[C:1](C)=[O:2].CS[N:4](C)[CH3:3]
bonds: broken C1–N4, O2–C3; formed C3–N4
barrier: 72.3 ± 0.7 kcal/mol
reaction energy: -10.1 ± 0.7 kcal/mol

reactant: CCC[C:1]1(C)N=[CH:2]1
product: CCC[CH:1](C)[N+]#[C-:2]
bonds: broken C1–C2, C2–H3; formed C1–H3
barrier: 40.9 ± 0.5 kcal/mol
reaction energy: -22.1 ± 0.5 kcal/mol

reactant: CCC[C:1]1(C)[CH:2]=[N:3]1
product: CCC[CH:1](C)[C:2]#[N:3]
bonds: broken C1–N3, C2–H4; formed C1–H4
barrier: 43.9 ± 2.1 kcal/mol
reaction energy: -42.8 ± 0.5 kcal/mol

reactant: CC1(C[CH2:2][CH3:1])[CH:3]=[N:4]1
product: CC1(C[CH:2]=[CH2:1])[CH2:3][NH:4]1
bonds: broken C1–H5, C2–H6; formed C3–H6, N4–H5
barrier: 47.7 ± 0.5 kcal/mol
reaction energy: -6.7 ± 0.5 kcal/mol

reactant: CCC[C:1]1([CH3:2])C=[N:3]1
product: CCC[C:1](C=[NH:3])=[CH2:2]
bonds: broken C1–N3, C2–H4; formed N3–H4
barrier: 48.6 ± 2.1 kcal/mol
reaction energy: -24.9 ± 0.5 kcal/mol

reactant: C[CH2:1][CH2:2][C:3]1(C)C=[N:4]1
product: C[C:3]1=C[NH:4]1.C[CH:1]=[CH2:2]
bonds: broken C1–H5, C2–C3; formed N4–H5
barrier: 69.4 ± 0.5 kcal/mol
reaction energy: 55.0 ± 0.5 kcal/mol

reactant: C[C:1]#C[CH2:2][SiH3].SN1C[C:4]1=[O:3]
product: C[C:1](=C=[CH:2][SiH3])[C:4]1([OH:3])CN1S
bonds: broken C2–H5; formed C1–C4, H5–O3
barrier: 24.9 ± 0.7 kcal/mol
reaction energy: -21.9 ± 0.7 kcal/mol

reactant: C[C:1]1(BN)C[CH2:2]1.S=CCN1[CH2:3][CH2:4]1
product: C[C:1]1(BN)C[CH2:2][CH2:3]N(CC=S)[CH2:4]1
bonds: broken C1–C2, C3–C4; formed C1–C4, C2–C3
barrier: 93.6 ± 2.2 kcal/mol
reaction energy: -49.4 ± 0.8 kcal/mol

reactant: O=[C:3]1[C@H]2CCC[C@:2]21C=[O:1]
product: O=[C:3]1C2CCC[C:2]2=C[O:1]1
bonds: broken C2–C3; formed O1–C3
barrier: 17.7 ± 0.4 kcal/mol
reaction energy: -30.1 ± 0.4 kcal/mol

reactant: O=[C:4]1[C@:2]2(C=[O:1])CCC[C@@H:3]21
product: O=[C:4]=[C:3]1CCC/[C:2]1=C/[OH:1]
bonds: broken C2–C4, C3–H5; formed O1–H5
barrier: 31.6 ± 0.4 kcal/mol
reaction energy: -9.4 ± 0.4 kcal/mol

reactant: O=[CH:1][C@@:2]12CCC[C@@H]1[C:3]2=O
product: O=[C:1]=[C:2]1CCCC1[CH:3]=O
bonds: broken C1–H4, C2–C3; formed C3–H4
barrier: 32.6 ± 0.4 kcal/mol
reaction energy: -13.7 ± 0.4 kcal/mol

reactant: O=[CH:1][C@@:2]12CCC[C@@H:3]1C2=[O:4]
product: O=[C:1]=[C:2]1CCC[CH:3]=C1[OH:4]
bonds: broken C1–H5, C2–C3; formed O4–H5
barrier: 43.1 ± 2.1 kcal/mol
reaction energy: -16.5 ± 0.4 kcal/mol

reactant: O=C[C@@:1]12CCC[C@@H:2]1[C:3]2=O
product: O=C[C:1]1=[C:2]([CH:3]=O)CCC1
bonds: broken C1–C3, C2–H4; formed C3–H4
barrier: 54.9 ± 0.4 kcal/mol
reaction energy: -18.8 ± 0.4 kcal/mol

reactant: OCCOC(C[N:2]=[CH2:1])C[NH2:3]
product: OCCOC1C[NH:2][CH2:1][NH:3]C1
bonds: broken N3–H4; formed C1–N3, N2–H4
barrier: 54.8 ± 0.7 kcal/mol
reaction energy: -10.9 ± 0.7 kcal/mol

reactant: C=NC[CH:1]([CH2:2]N)[O:3]CCO
product: C=NC/[CH:1]=[CH:2]/N.OCC[OH:3]
bonds: broken C1–O3, C2–H4; formed O3–H4
barrier: 74.3 ± 0.7 kcal/mol
reaction energy: 14.9 ± 0.7 kcal/mol

reactant: C=N[CH2:1][CH:2](CN)[O:3]CCO
product: C=N/[CH:1]=[CH:2]\CN.OCC[OH:3]
bonds: broken C1–H4, C2–O3; formed O3–H4
barrier: 74.5 ± 0.7 kcal/mol
reaction energy: 15.8 ± 0.7 kcal/mol

reactant: C=NCC(CN)O[CH2:1][CH2:2][OH:3]
product: C=NCC(CN)O[CH:1]=[CH2:2].[OH2:3]
bonds: broken C1–H4, C2–O3; formed O3–H4
barrier: 75.8 ± 0.7 kcal/mol
reaction energy: 10.8 ± 0.7 kcal/mol

reactant: NCC(C[N:2]=[CH2:1])OC[CH2:3]O
product: NC[C@H]1C[NH:2][CH2:1][C@@H:3](O)CO1
bonds: broken C3–H4; formed C1–C3, N2–H4
barrier: 95.3 ± 0.7 kcal/mol
reaction energy: -11.5 ± 0.7 kcal/mol

reactant: C=NCC(CN)O[CH2:1][CH2:2][OH:3]
product: C=NCC(CN)O[CH3:1].[CH2:2]=[O:3]
bonds: broken C1–C2, O3–H4; formed C1–H4
barrier: 109.0 ± 0.7 kcal/mol
reaction energy: 23.1 ± 0.7 kcal/mol